Isomers, calculated energies in kJ/mol (gas phase, electronic energies; best shapes found)

| isomer | energy |
|---|---|
| CBC(=O)CC(C)C | 0 |
| BC(C(C)=O)C(C)C | 19 ± 2 |
| C[BH2-]C(C#[O+])C(C)C | 83 ± 2 |

| isomer | energy |
|---|---|
| C[C@@H](F)[C@@](C)(C=O)P(C)C | 0 |
| C[C@@H](F)[C@@]1(C)COCP1C | 22 ± 3 |
| CPCOC/C(C)=C(\C)F | 107 ± 3 |
| C=C(COCPC)C(C)F | 122 ± 3 |
| C=P[C@](C)(COC)[C@@H](C)F | 127 ± 3 |

| isomer | energy |
|---|---|
| N/C=C(\C(=O)Cl)C(=S)C#CF | 0 |
| N=CC1(C(=O)Cl)C(=S)/C1=C\F | 29 ± 3 |
| N=C/C(C(=S)C#CF)=C(\O)Cl | 121 ± 3 |

| isomer | energy |
|---|---|
| CCC1=C(O)C(C)SN=C1 | 0 |
| CC/C(C=N)=C(\O)C(C)=S | 29 ± 3 |
| CCC1=CNSC(C)=C1O | 48 ± 3 |

| isomer | energy |
|---|---|
| C=COC(C)BO/C(C=C)=N\C | 0 |
| C=COC(C)BO/C(=C\C)N=C | 28 ± 4 |
| C=COC(C)[BH2-]OC(C=C)=[N+]=C | 157 ± 4 |

| isomer | energy |
|---|---|
| CC(C)PS | 0 |
| CPC(C)S | 47 ± 1 |
| CPCCS | 55 ± 1 |